Easiest reactions found, calculated (gas phase, no zero-point energy; reactants and products apart; ±2 kJ/mol)

reaction, barrier, reaction energy (kJ/mol)
C[C@H]1N[C@H]1O.OC/N=C1\CN1 >> C[C@H]1N[C@H]1O[C@@]1(NCO)CN1  159  -101
C[C@H]1N[C@H]1O.OC/N=C1\CN1 >> C=N[C@@]1([C@@H](C)/N=C\O)CN1.O  224  -169
C[C@H](F)O[C@H](N)O >> CC(O)F.NC=O  145  2
C[C@H](F)O[C@H](N)O >> CC(F)OC=O.N  166  12
C[C@H](F)O[C@H](N)O >> CC(F)OC=N.O  227  53
C[C@H](F)O[C@H](N)O >> C=COC(N)O.F  228  94